Computed reactant, transition state and product (gas phase, electronic energies; ±0.7 kcal/mol)

CCC/C(OC)=C(/N)NC → CCCC(OC)/C(N)=N/C ([1,3] hydrogen shift)

Reactant (Å):
C 2.776 -1.920 0.462
C 1.725 -1.146 -0.319
C 0.886 -0.239 0.583
C -0.074 0.607 -0.188
O 0.508 1.499 -1.090
C 0.982 2.679 -0.460
C -1.417 0.532 -0.188
N -2.203 1.209 -1.128
N -2.182 -0.233 0.709
C -2.927 -1.340 0.109
H 3.360 -2.567 -0.189
H 3.466 -1.239 0.964
H 2.316 -2.544 1.229
H 1.057 -1.837 -0.839
H 2.200 -0.535 -1.086
H 1.562 0.395 1.167
H 0.355 -0.855 1.311
H 1.424 3.299 -1.236
H 1.740 2.454 0.292
H 0.159 3.218 0.017
H -2.972 1.698 -0.696
H -1.646 1.816 -1.708
H -1.609 -0.557 1.472
H -2.275 -2.088 -0.354
H -3.592 -0.950 -0.655
H -3.528 -1.819 0.879

Transition state (Å), 52.3 kcal/mol above it:
C 2.690 -2.019 -0.281
C 1.594 -1.025 -0.639
C 0.986 -0.373 0.602
C -0.007 0.750 0.321
O 0.628 1.769 -0.448
C 0.735 2.981 0.264
C -1.254 0.294 -0.282
N -1.537 0.161 -1.591
N -2.052 0.001 0.721
C -3.163 -0.934 0.609
H 3.104 -2.500 -1.165
H 3.507 -1.520 0.242
H 2.307 -2.800 0.377
H 0.806 -1.534 -1.201
H 1.996 -0.245 -1.287
H 1.790 0.050 1.211
H 0.504 -1.138 1.216
H 1.229 3.698 -0.389
H 1.332 2.852 1.171
H -0.248 3.363 0.550
H -2.493 0.175 -1.901
H -0.856 0.546 -2.223
H -1.128 0.502 1.408
H -2.896 -1.813 0.018
H -4.029 -0.452 0.150
H -3.451 -1.254 1.605

Product (Å), at -13.0 kcal/mol:
C 2.627 -2.235 -0.396
C 1.565 -1.163 -0.586
C 1.231 -0.477 0.733
C 0.244 0.677 0.628
O 0.800 1.661 -0.230
C 0.206 2.929 -0.033
C -1.120 0.225 0.136
N -1.282 0.255 -1.227
N -1.962 -0.206 0.993
C -3.216 -0.707 0.460
H 2.874 -2.725 -1.337
H 3.545 -1.804 0.006
H 2.288 -3.002 0.303
H 0.662 -1.603 -1.011
H 1.918 -0.416 -1.297
H 2.148 -0.082 1.175
H 0.814 -1.201 1.435
H 0.675 3.617 -0.730
H 0.370 3.279 0.989
H -0.872 2.902 -0.223
H -2.213 0.217 -1.598
H -0.621 0.818 -1.731
H 0.086 1.099 1.625
H -3.059 -1.497 -0.281
H -3.800 0.089 -0.017
H -3.816 -1.113 1.269

Changing bonds at start, saddle and product (Å; atoms numbered as listed): N9–H23 1.01, 1.26, 2.51; C4–H23 2.54, 1.58, 1.09


N#CC(O)(Cc1ccccc1)C(F)(F)F → C=C1C=CC=CC1.N#CC(=O)C(F)(F)F

Reactant (Å):
C -0.605 -1.364 1.250
O -0.165 -0.499 2.259
C -1.660 -2.216 1.830
N -2.526 -2.870 2.227
C -1.214 -0.619 0.038
C 0.565 -2.287 0.847
F 1.615 -1.562 0.464
F 0.223 -3.086 -0.167
F 0.946 -3.049 1.863
C -0.350 0.490 -0.497
C -0.370 1.746 0.113
C 0.431 2.780 -0.364
C 1.254 2.570 -1.464
C 1.269 1.325 -2.086
C 0.474 0.292 -1.605
H 0.364 0.188 1.836
H -1.440 -1.350 -0.737
H -2.159 -0.209 0.390
H -1.029 1.920 0.955
H 0.403 3.746 0.119
H 1.872 3.371 -1.840
H 1.902 1.158 -2.946
H 0.496 -0.676 -2.089

Transition state (Å), 59.2 kcal/mol above it:
C -0.361 -1.302 1.483
O 0.006 -0.313 2.157
C -1.501 -2.108 1.955
N -2.401 -2.728 2.332
C -1.413 -0.655 -0.206
C 0.745 -2.172 0.859
F 1.696 -1.416 0.329
F 0.291 -2.999 -0.086
F 1.297 -2.926 1.812
C -0.564 0.367 -0.613
C -0.444 1.543 0.252
C 0.492 2.594 -0.166
C 1.315 2.411 -1.220
C 1.243 1.201 -1.988
C 0.351 0.215 -1.696
H -0.036 1.023 1.206
H -1.519 -1.539 -0.818
H -2.272 -0.391 0.397
H -1.399 1.920 0.619
H 0.528 3.506 0.411
H 2.023 3.174 -1.507
H 1.911 1.077 -2.829
H 0.308 -0.686 -2.291

Product (Å), at +51.2 kcal/mol:
C -0.072 -1.578 1.946
O 0.119 -0.567 2.558
C -1.306 -2.363 2.065
N -2.263 -3.000 2.199
C -1.691 -0.445 -0.373
C 1.027 -2.228 1.079
F 1.948 -1.345 0.760
F 0.522 -2.763 -0.026
F 1.590 -3.205 1.792
C -0.676 0.410 -0.601
C -0.479 1.646 0.243
C 0.380 2.700 -0.387
C 1.158 2.435 -1.444
C 1.154 1.115 -2.060
C 0.289 0.161 -1.663
H 0.004 1.347 1.183
H -1.800 -1.347 -0.959
H -2.446 -0.237 0.373
H -1.446 2.060 0.532
H 0.393 3.679 0.074
H 1.798 3.201 -1.860
H 1.836 0.918 -2.875
H 0.256 -0.798 -2.163

Changing bonds at start, saddle and product (Å; atoms numbered as listed): C1–C5 1.55, 2.09, 3.05; O2–H16 0.96, 1.64, 2.36; C11–H16 2.44, 1.16, 1.10


CCC(O)(C#N)CP(C)C → C=C.CP(C)CC(O)=C=N (loss of ethylene)

Reactant (Å):
C 0.770 -0.675 0.062
O 0.339 -1.988 -0.231
C 1.417 -0.081 -1.140
N 1.905 0.408 -2.067
C -0.412 0.207 0.480
C 1.802 -0.783 1.182
C 3.006 -1.638 0.821
P -1.782 0.230 -0.767
C -3.127 0.846 0.314
C -1.402 1.764 -1.695
H -0.433 -1.922 -0.806
H -0.818 -0.232 1.394
H -0.070 1.220 0.709
H 1.274 -1.212 2.036
H 2.113 0.225 1.457
H 2.695 -2.643 0.547
H 3.685 -1.706 1.669
H 3.555 -1.209 -0.017
H -2.835 1.751 0.849
H -4.002 1.065 -0.297
H -3.404 0.077 1.034
H -2.233 1.980 -2.366
H -1.259 2.613 -1.025
H -0.507 1.624 -2.296

Transition state (Å), 72.8 kcal/mol above it:
C 0.420 -0.892 -0.271
O -0.117 -2.146 -0.486
C 1.406 -0.465 -1.129
N 2.560 -0.255 -1.405
C -0.508 0.101 0.367
C 1.917 -1.370 1.337
C 3.238 -1.222 0.957
P -2.039 0.334 -0.657
C -3.050 1.288 0.536
C -1.464 1.677 -1.761
H -1.044 -2.032 -0.736
H -0.822 -0.304 1.333
H -0.001 1.053 0.536
H 1.441 -2.340 1.316
H 1.463 -0.630 1.982
H 3.803 -2.095 0.655
H 3.816 -0.397 1.353
H 3.115 -0.647 -0.423
H -2.502 2.137 0.946
H -3.946 1.654 0.036
H -3.364 0.637 1.351
H -2.275 1.982 -2.420
H -1.121 2.543 -1.191
H -0.645 1.310 -2.377

Product (Å), at +55.7 kcal/mol:
C 0.121 -0.839 -0.519
O -0.319 -2.140 -0.697
C 1.322 -0.502 -0.938
N 2.419 -0.139 -1.367
C -0.793 0.101 0.196
C 2.579 -1.503 1.836
C 3.896 -1.438 1.647
P -2.336 0.364 -0.799
C -3.265 1.411 0.385
C -1.713 1.641 -1.953
H -1.218 -2.091 -1.043
H -1.084 -0.339 1.155
H -0.299 1.056 0.388
H 1.999 -2.356 1.514
H 2.040 -0.697 2.315
H 4.436 -2.246 1.175
H 4.472 -0.583 1.971
H 3.173 -0.325 -0.701
H -2.656 2.240 0.749
H -4.152 1.813 -0.102
H -3.589 0.807 1.231
H -2.516 1.971 -2.609
H -1.311 2.503 -1.418
H -0.926 1.209 -2.570

Bond lengths, start to saddle to product (Å; atoms in order): C1–C6 1.53, 2.25, 3.47; C7–H18 1.09, 1.50, 2.70; N4–H18 3.09, 1.19, 1.02